O=C(O)CS with 12 partners: lowest calculated barriers found (gas phase, no zero-point energy; relative to separate molecules; from a machine-learned potential)

| partner | products | barrier (kcal/mol) | reaction energy (kcal/mol) |
|---|---|---|---|
| water | OC(O)(O)CS | 38.8 ± 0.4 | -1.4 ± 0.4 |
| 1-methoxybutadiene | CO/C=C/C(C)OC(=O)CS | 30.0 ± 0.8 | -14.7 ± 0.8 |
| acetic acid | CC(O)(O)OC(=O)CS | 12.1 ± 0.6 | 1.2 ± 0.6 |
| N,N-dimethylvinylamine | CC(OC(=O)CS)N(C)C | 7.6 ± 0.7 | -14.5 ± 0.7 |
| 1,3-butadiene | C/C=C\CSCC(=O)O | 34.4 ± 0.6 | -21.6 ± 0.6 |
| dimethylborane | CB(C)OC(O)CS | 3.6 ± 0.6 | -39.6 ± 0.6 |
| methanol | COC(O)(O)CS | 39.5 ± 0.5 | -3.2 ± 0.5 |
| isoprene | C=C(C)CCOC(=O)CS | 37.3 ± 0.7 | -13.0 ± 0.7 |
| methylamine | CNC(O)(O)CS | 28.5 ± 0.5 | -3.7 ± 0.5 |
| nitrone | CN1COC(O)(CS)O1 | 16.2 ± 0.6 | -9.0 ± 0.7 |
| aniline | NC1=CC(OC(=O)CS)CC=C1 | 39.2 ± 0.9 | 16.1 ± 0.9 |
| hydrogen cyanide | N=COC(=O)CS | 22.8 ± 0.5 | -2.2 ± 0.5 |